Calculated reactions (electronic energies, gas phase; relative to separate molecules; closed-shell steps only; from a machine-learned potential)

Reactant: O=C(F)SCP.ON1SC1S
Product: F.O=C(ON1SC1S)SCP
Barrier: 1.82 ± 0.03 eV

Reactant: O=C(F)SCP.ON1SC1S
Product: F.O=C(SCP)SC1SN1O
Barrier: 1.93 ± 0.03 eV

Reactant: CB(N)C(C)CC(=O)F
Product: CB1N[C@@](O)(F)C[C@@H]1C
Barrier: 2.54 ± 0.03 eV

Reactant: CB(N)C(C)CC(=O)F
Product: CB(N)C(C)C=C=O.F
Barrier: 2.59 ± 0.03 eV

Reactant: CB(N)C(C)CC(=O)F
Product: C=C(O)F.C=CB(C)N
Barrier: 2.80 ± 0.03 eV

Reactant: CB(N)C(C)CC(=O)F
Product: C/C=C/C(=O)F.CBN
Barrier: 2.80 ± 0.03 eV

Reactant: CB(N)C(C)CC(=O)F
Product: CB(N)C(C)/C=C(/O)F
Barrier: 3.47 ± 0.03 eV

Reactant: CB(N)C(C)CC(=O)F
Product: CB=N.CCCC(=O)F
Barrier: 3.59 ± 0.03 eV

Reactant: CB(N)C(C)CC(=O)F
Product: CB(N)C(C)CF.[C-]#[O+]
Barrier: 3.95 ± 0.03 eV

Reactant: CB(N)C(C)CC(=O)F
Product: CB(N)C(CF)CC=O
Barrier: 4.32 ± 0.03 eV

Reactant: CB(N)C(C)CC(=O)F
Product: CB(NC(=O)F)C(C)C
Barrier: 4.44 ± 0.03 eV

Reactant: COc1ccc(NC(=S)NC#N)cc1
Product: COc1ccc(N=C=S)cc1.N#CN
Barrier: 2.33 ± 0.04 eV

Reactant: COc1ccc(NC(=S)NC#N)cc1
Product: COC1=C[C@@H]2[C@@H](C=C1)NC(=S)N2C#N
Barrier: 3.18 ± 0.05 eV

Reactant: C=CCP(C)N.CC(C)C#CN
Product: CC(C)=C=C(N)CCCP(C)N
Barrier: 1.34 ± 0.04 eV

Reactant: C=CCP(C)N.CC(C)C#CN
Product: C=CCP(C)N/C(N)=C/C(C)C
Barrier: 2.15 ± 0.04 eV

Reactant: NC(=S)NCCl
Product: Cl.NC1=NCS1
Barrier: 1.43 ± 0.02 eV

Reactant: NC(=S)NCCl
Product: N/C(S)=N\CCl
Barrier: 1.47 ± 0.02 eV

Reactant: NC(=S)NCCl
Product: N=C(S)NCCl
Barrier: 1.62 ± 0.02 eV

Reactant: NC(=S)NCCl
Product: C=NC(N)=S.Cl
Barrier: 1.68 ± 0.02 eV

Reactant: NC(=S)NCCl
Product: [NH3+]/C([S-])=N/CCl
Barrier: 1.94 ± 0.02 eV

Reactant: NC(=S)NCCl
Product: N=C([S-])[NH2+]CCl
Barrier: 2.07 ± 0.02 eV

Reactant: S=C(NBr)Nc1ccc(Cl)cc1
Product: S/C(=N/Br)Nc1ccc(Cl)cc1
Barrier: 1.36 ± 0.04 eV

Reactant: S=C(NBr)Nc1ccc(Cl)cc1
Product: [S-]/C(=N\Br)[NH2+]c1ccc(Cl)cc1
Barrier: 1.82 ± 0.04 eV

Reactant: S=C(NBr)Nc1ccc(Cl)cc1
Product: [S-]/C(=N\c1ccc(Cl)cc1)[NH2+]Br
Barrier: 1.82 ± 0.04 eV

Reactant: C=C(S)C(C)O.CC(=O)C1OO1
Product: C=C(S)[C@@H](C)O[C@@](C)(O)C1OO1
Barrier: 1.38 ± 0.04 eV

Reactant: C=C(S)C(C)O.CC(=O)C1OO1
Product: C=C(S[C@@](C)(O)C1OO1)[C@@H](C)O
Barrier: 1.47 ± 0.04 eV

Reactant: C=C(S)C(C)O.CC(=O)C1OO1
Product: C.C=C(SC(=O)C1OO1)C(C)O
Barrier: 3.15 ± 0.04 eV

Reactant: CC(=O)NNC(=S)NN(C)C
Product: CC(=O)N/N=C(/S)NN(C)C
Barrier: 1.74 ± 0.03 eV

Reactant: CC(=O)NNC(=S)NN(C)C
Product: CC(=O)N/N=C(\[S-])[NH2+]N(C)C
Barrier: 2.06 ± 0.03 eV

Reactant: CC(=O)NNC(=S)NN(C)C
Product: CC(=O)N[NH2+]/C([S-])=N/N(C)C
Barrier: 2.15 ± 0.03 eV

Reactant: CC(=O)NNC(=S)NN(C)C
Product: C=NC.CC(=O)NNC(=N)S
Barrier: 2.18 ± 0.03 eV

Reactant: CC(=O)NNC(=S)NN(C)C
Product: C=C1NNC(S)(NN(C)C)O1
Barrier: 2.67 ± 0.03 eV

Reactant: CC(=O)NNC(=S)NN(C)C
Product: CC(=N)OSC(=N)NN(C)C
Barrier: 2.93 ± 0.03 eV

Reactant: CC(=O)NNC(=S)NN(C)C
Product: CC(=O)NN=C=S.CN(C)N
Barrier: 4.04 ± 0.03 eV